Isomers, calculated energies in kcal/mol (electronic energies, gas phase; best shapes found; ±0.6 kcal/mol)

CC(=O)SCC(F)(F)F  0.0
CC(=S)OCC(F)(F)F  14.1
CC(=O)SC(F)(F)CF  19.8
C=C(O)SCC(F)(F)F  20.6